Calculated reactions, lowest barriers found (electronic energies, gas phase; reactants and products apart; closed-shell steps only)

product, reaction energy, barrier (kJ/mol)

Start: CCC1=NC[SiH2]C1OC
C=O.CCC1=C[SiH2]CN1	21 ± 3	218 ± 3  (loss of formaldehyde)
C=N/C(=C\[SiH2]OC)CC	-83 ± 3	234 ± 3
C/C=C1/NC[SiH2]C1OC	34 ± 3	281 ± 3  ([1,3] hydrogen shift)
CCC1=C[SiH2]C=N1.CO	51 ± 3	292 ± 3  (loss of methanol)
C=N/C(CC)=C(\[SiH3])OC	92 ± 3	302 ± 3
CC/C(=N/C)C(=[SiH2])OC	162 ± 3	353 ± 3
Start: COC[C@H](C)[C@@](O)(P)CO
COCC(C)C(=O)CO.P	31 ± 3	240 ± 3
COCC(C)C(=P)CO.O	48 ± 3	242 ± 3  (loss of water)
CCCOC.OCC(O)=P	78 ± 3	352 ± 3
CCCOC.O=C(P)CO	49 ± 3	381 ± 3
CO.COCC(C)C(=O)P	61 ± 3	381 ± 3  (loss of methanol)
Start: CC(Cl)=C=S.[SiH3]CC1CC1
C/C(Cl)=C/S[SiH2]CC1CC1	-221 ± 3	73 ± 3  (addition)
CC([SiH3])(Cl)C(=S)CC1CC1	-130 ± 3	281 ± 9
CC(Cl)C1(C[SiH3])CC1.[C-]#[S+]	25 ± 3	366 ± 3
Start: CC1([SiH3])CNCO1
CC1CNCO[SiH2]1	-170 ± 2	221 ± 2
C=NCC(C)(O)[SiH3]	29 ± 2	246 ± 2
C=C(C)OCN[SiH3]	-41 ± 2	246 ± 2
C=C([SiH3])CNCO	30 ± 2	263 ± 2
CC(=[SiH2])CNCO	111 ± 2	269 ± 2
CC([SiH3])CNC=O	-81 ± 2	333 ± 9
C/C([SiH3])=C\NCO	-5 ± 2	337 ± 2
C=NC.CC(=O)[SiH3]	99 ± 2	426 ± 2
Start: C=C(C)/C(N=S)=N/C
C=N/C(=N\S)C(=C)C	-80 ± 9	44 ± 9  ([1,5] hydrogen shift)
C=[N+]=C(N[S-])C(=C)C	-57 ± 9	121 ± 9  ([1,4] hydrogen shift)
Start: CO[C@]12C[C@H]1C(=O)C2=O
COC1=CCC(=O)C1=O	-134 ± 2	148 ± 2
COC1(C(=O)C=O)C=C1	99 ± 2	291 ± 2
COC1=CC1C(O)=C=O	177 ± 2	315 ± 2
COC1(C(O)=C=O)C=C1	171 ± 2	338 ± 2
Start: CCC(C)=C=CC(C)N
CC/C(C)=C\[C@H]1C[C@H]1N	-13 ± 3	245 ± 9
C#CC(C)CC.C=CN	102 ± 3	263 ± 3
C#C[C@](C)(CC)[C@@H](C)N	14 ± 3	353 ± 3  ([1,3] shift of a group)
Start: BCC(OC)S/C=N/COC
B/C=C/OC.COCNC=S	-1 ± 3	116 ± 3
B/C=C/OC.COC/N=C/S	46 ± 3	195 ± 3
BCC(OC)SCN=C.C=O	84 ± 3	217 ± 3  (loss of formaldehyde)
BCC(S)OC.[C-]#[N+]COC	106 ± 3	277 ± 3